Ring opening, calculated barrier and reaction energy (gas phase, electronic energies; machine-learned potential)

barrier, reaction energy in kcal/mol
- CS[C@]12C[C@H](N[C@@H]1F)O2 → CS[C@]1([O-])CC=[NH+][C@@H]1F: 27.6 ± 0.7, 20.0 ± 0.6
- CCC1C=C(OC)N1C → CC/C=C\C(=N/C)OC: 45.3 ± 0.6, -19.4 ± 0.6
- CC1(N)C=C[C]N1N → C/C(N)=C\C=C=NN: 21.7 ± 0.6, -10.2 ± 0.6
- C=C1SC1N → C=C([S-])C=[NH2+]: 14.2 ± 0.4, 1.0 ± 0.3
- OC1=C(Cl)C2CN12 → C=[N+]1[CH-]C(Cl)=C1O: 43.2 ± 2.1, 31.0 ± 0.6
- ClC1N=NC2=CN1O2 → O=C1C=NC(Cl)N=N1: 2.4 ± 0.6, -119.2 ± 0.6